Computed reactions, easiest found (gas phase, electronic energies; closed-shell steps only; ±0.5 kcal/mol)

NOC[C@H]1C[C@H]1Cl
- C=C(CCl)CON: Ea = 72.3 kcal/mol   ΔE = -8.4 kcal/mol